Calculated relative energies of isomers, kcal/mol (gas phase, electronic energies; best shapes found; ±0.6 kcal/mol)

isomer,energy
CCC1(C)OC(C)=NP1,0.0
CC1=NPC(C)(O)CC1,6.5
C[C@H]1CC[C@@](C)(O)P=N1,13.4
CC/C(C)=N\PC(C)=O,13.7
CC(=O)CC/C(C)=[NH+]\[PH-],27.7
C/C(O)=C/CC(C)N=P,33.2

---

isomer,energy
CN[Si](C)(C)S,0.0
C[NH2+][Si](C)(C)[S-],8.3
CN[SiH](C)CS,32.0

---

isomer,energy
O=C1C(Cl)=CCN1Cl,0.0
O=C(Cl)C1=NCC1Cl,3.4
C=C/C(=N/Cl)C(=O)Cl,14.4
O=C(Cl)C1=CCN1Cl,31.1
O/C(Cl)=C1/C=CN1Cl,49.6

---

isomer,energy
CCC(=O)C(=O)N(C)PC,0.0
CC1O[PH]2(C)C1C(=O)N2C,6.1
CPN(C)C(=O)[C@H]1O[C@H]1C,22.6

---

isomer,energy
C/C=C(\C(C)=C\Cl)C(C)C,0.0
C=C/C(=C(/C)CCl)C(C)C,3.5
CC[C@]1(/C(C)=C/Cl)C[C@@H]1C,6.9

---

isomer,energy
CCNC#CC(=O)CCO,0.0
CCNC1=C=C(O)CCO1,1.7
CCNC#CC1(O)CCO1,21.0